Loss of methane, calculated (gas phase, no zero-point energy; products apart; closed-shell steps only; machine-learned potential, ±0.6 kcal/mol)

reaction energy in kcal/mol
CCC=C=C=C(C)O>>C.CCC=C=C=C=O  +14
CCCC(=C=C(C)S)CNC>>C.CCCC(=C=C=S)CNC  +17
CCC[C@@](C)(O)C[C@H](C)O>>C.CCCC(C)(O)CC=O  +12
CC(Cl)NC(=N)CCN>>C.N=C(CCN)/N=C\Cl  +26
CCN[C@@H](CC)[C@@H](C)O>>C.CCNC(C=O)CC  +14
C=C(CC)[C@@](C)(NO)[C@H](C)N>>C.C=C(CC)C(C)(C=N)NO  +16
CP(Cl)NS>>C.S/N=P\Cl  +25
CS/C=C(/C)C(C)(C)[SiH3]>>C.CC1=CS[SiH2]C1(C)C  -27
CC/C(C)=C\CCl>>C.C=C(C)/C=C/Cl  +17
CC1CPCN=C1N>>C.NC1=CCPC=N1  +25
CC/C(=N\C)C(=O)C1C=N1>>C.C=NC(=C)C(=O)C1C=N1  +23
COC1=C(/C=C(\C)S)N1>>C.C/C(S)=C\C1=NC1=O  -39